Easiest reactions found, calculated (gas phase, no zero-point energy; products apart; ±3 kJ/mol)

From CNCC(=S)CSS

| product | reaction energy (kJ/mol) | barrier (kJ/mol) |
|---|---|---|
| CNCC1(S)CS1=S | 58 | 70 |
| CN/C=C(/S)CSS | -8 | 240 |

From C=C(C(=N)O)C1(C)CO1

| product | reaction energy (kJ/mol) | barrier (kJ/mol) |
|---|---|---|
| C=C(C(N)=O)C1(C)CO1 | -53 | 143 |
| C[C@]1([C@]2(C)CO2)NC1=O | 77 | 260 |
| C=C(C#N)C1(C)CO1.O | 37 | 274 |
| C=C(CO)C(=C)C(=N)O | -32 | 276 |